Computed reactions, easiest found (gas phase, electronic energies; relative to separate molecules; products apart, ions in contact; closed-shell steps only)

product, barrier, reaction energy (kJ/mol)

BCC(CC)C(=C)C
CC[C@@H]1CBC[C@@H]1C	49 ± 3	-104 ± 2
CC[C@@H]1CBC[C@H]1C	52 ± 3	-109 ± 2
BCC=C(C)C.C=C	245 ± 2	95 ± 2  (loss of ethylene)
B[C@@H]1[C@@H](CC)C1(C)C	272 ± 2	-3 ± 2
CBC[C@@H]1CC[C@H]1C	318 ± 2	-31 ± 2
B/C=C/C(=C)C.CC	365 ± 2	51 ± 2  (loss of ethane)

CCSC(C)(C)C(C)NC
C.CCSC(C)(C)/C=N\C	365 ± 9	76 ± 3  (loss of methane)
C/C=N/C.CCSC(C)C	421 ± 3	62 ± 3

C/C=N\CC(S)(Cl)Cl
C/C=N\CC(=S)Cl.Cl	184 ± 2	46 ± 2  (loss of hydrogen chloride)

C/C=N\N=S.c1nnns1
C[C@@H]1N=NSN2N=NS[C@@H]12	142 ± 3	-69 ± 3  ([4+2] cycloaddition)
CC(/N=N\S)c1nnns1	160 ± 3	-125 ± 3  (addition)
CC[N+]#N.[S-]c1nnns1	163 ± 9	-92 ± 3

CCC(N)(SC)SC
CCC(=N)SC.CS	185 ± 2	53 ± 2  (loss of methanethiol)
C/C=C(\N)SC.CS	199 ± 2	82 ± 2  (loss of methanethiol)
C/C=C(/N)SC.CS	212 ± 2	85 ± 2  (loss of methanethiol)
C=S.CCC(N)SC	271 ± 9	115 ± 2
CCC(N)=S.CSC	298 ± 2	16 ± 2
CCC([S-])([NH2+]C)SC	307 ± 2	87 ± 2  ([1,3] shift of a group)
CC=C(SC)SC.N	310 ± 2	59 ± 2  (loss of ammonia)
CSCC(C)(N)SC	357 ± 2	1 ± 2
CC.CSC(=N)SC	425 ± 2	50 ± 2  (loss of ethane)

CC1=C(N=C=O)N1O
CC1=NC/1=N\C(=O)O	69 ± 2	-230 ± 2  ([1,5] shift of a group)